Calculated reaction path (gas phase, electronic energies; from a machine-learned potential, ±0.6 kcal/mol)

C[C@]1(/C=C/F)C[C@H]1S → C/C(=C\CF)CC=S

17
reactant, positions in Å
C 0.957 -1.163 -0.685
C 0.063 -0.006 -0.317
C -1.046 -0.287 0.617
C -1.281 -1.487 1.131
F -2.310 -1.689 1.973
C -0.173 1.038 -1.379
C 0.752 1.345 -0.235
S 0.247 2.626 0.892
H 1.730 -0.835 -1.378
H 1.448 -1.579 0.196
H 0.388 -1.955 -1.170
H -1.699 0.529 0.896
H -0.719 -2.390 0.950
H 0.265 0.876 -2.353
H -1.131 1.538 -1.379
H 1.810 1.334 -0.455
H 0.698 2.055 2.015

17
transition state, 36.4 kcal/mol above the reactant
C 0.828 -1.283 -0.947
C -0.158 -0.191 -0.611
C -1.134 -0.351 0.393
C -0.717 -0.578 1.718
F -1.681 -0.720 2.664
C -0.216 1.047 -1.430
C 0.734 1.320 -0.294
S 0.419 2.103 1.174
H 1.681 -0.889 -1.495
H 1.200 -1.789 -0.058
H 0.342 -2.027 -1.578
H -2.059 0.210 0.306
H 0.137 -1.215 1.930
H 0.225 1.020 -2.420
H -1.148 1.597 -1.368
H 1.768 1.079 -0.504
H -0.220 0.615 1.841

17
product, -5.3 kcal/mol relative to the reactant
C 0.946 -1.050 -0.759
C -0.096 -0.080 -0.288
C -0.894 -0.245 0.774
C -0.913 -1.408 1.702
F -2.169 -2.012 1.661
C -0.220 1.190 -1.099
C 0.910 2.135 -0.815
S 0.746 3.667 -0.336
H 1.940 -0.599 -0.723
H 0.977 -1.962 -0.173
H 0.757 -1.318 -1.799
H -1.614 0.533 1.001
H -0.178 -2.167 1.446
H -0.183 0.937 -2.165
H -1.164 1.692 -0.897
H 1.911 1.725 -0.944
H -0.751 -1.090 2.732

Bond lengths, start to saddle to product (Å; atoms in order): C2–C7 1.52, 1.78, 2.49; S8–H17 1.34, 1.75, 5.85; C4–H17 4.15, 1.30, 1.09


CC[C@](C)(N)[C@H](O)C=S → CCC(C)=N.O/C=C/S

22
reactant, positions in Å
C -0.912 0.064 2.164
C 0.442 0.229 1.487
C 0.542 -0.139 0.001
C 0.326 -1.632 -0.210
N 1.921 0.167 -0.385
C -0.458 0.695 -0.834
O -1.768 0.152 -0.683
C -0.138 0.682 -2.303
S 0.134 1.996 -3.201
H -1.306 -0.944 2.037
H -0.809 0.248 3.232
H -1.652 0.754 1.770
H 0.772 1.268 1.591
H 1.190 -0.380 1.997
H -0.691 -1.925 0.038
H 1.028 -2.180 0.416
H 0.512 -1.913 -1.247
H 2.108 -0.111 -1.340
H 2.100 1.164 -0.326
H -0.423 1.731 -0.482
H -2.386 0.758 -1.101
H -0.156 -0.305 -2.766

22
transition state, 25.2 kcal/mol above the reactant
C -0.485 0.137 2.178
C 0.732 0.457 1.325
C 0.872 -0.350 0.066
C 0.308 -1.724 -0.037
N 1.889 -0.019 -0.707
C -1.124 0.764 -1.017
O -2.095 -0.235 -0.975
C -0.431 1.017 -2.161
S 0.819 2.156 -2.296
H -0.451 -0.888 2.542
H -0.512 0.796 3.043
H -1.413 0.263 1.623
H 0.767 1.515 1.052
H 1.640 0.268 1.909
H -0.767 -1.716 0.121
H 0.766 -2.359 0.727
H 0.511 -2.154 -1.015
H 2.007 -0.542 -1.563
H 2.054 0.989 -0.865
H -1.109 1.458 -0.186
H -2.958 0.178 -0.903
H -0.644 0.364 -3.005

22
product, 8.5 kcal/mol relative to the reactant
C -0.578 -0.610 1.419
C 0.850 -0.231 1.032
C 1.379 -1.016 -0.137
C 1.355 -2.515 -0.019
N 1.821 -0.384 -1.153
C -1.831 2.274 -0.458
O -3.021 1.616 -0.305
C -0.941 1.882 -1.368
S 0.530 2.803 -1.646
H -0.644 -1.644 1.755
H -0.925 0.025 2.233
H -1.260 -0.473 0.580
H 0.907 0.827 0.778
H 1.513 -0.406 1.883
H 0.327 -2.876 -0.014
H 1.811 -2.832 0.918
H 1.884 -2.982 -0.848
H 2.157 -1.035 -1.862
H 1.366 1.757 -1.506
H -1.653 3.124 0.188
H -3.526 2.045 0.385
H -1.144 1.028 -1.999

Bond lengths, start to saddle to product (Å; atoms in order): C3–C6 1.55, 2.53, 4.61; N5–H19 1.01, 1.03, 2.22; S9–H19 3.58, 2.22, 1.35